Calculated relative energies of isomers, kJ/mol (gas phase, electronic energies; best shapes found; ±2 kJ/mol)

isomer,energy
O=C1O[C@@]2(O)CC[C@@H]1C2,0
O=C1OCC[C@@]2(O)C[C@H]12,256
OC12CC=C(OCC1)O2,275

---

isomer,energy
CCOC1C=CCCC1,0
C=CCC/C=C/OCC,82
C=CCC(C=C)OCC,90

---

isomer,energy
CC=C=C(COC)C(C)=N,0
COCC(C(C)=N)=C1CC1,29
COC/C(C1=CC1)=C(\C)N,82

---

isomer,energy
CC1=C(C(N)N)OCC1=O,0
CC(=C=C(N)N)C(=O)CO,94
CC(=C=C([NH-])[NH3+])C(=O)CO,251